Calculated relative energies of isomers, kcal/mol (gas phase, electronic energies; best shapes found; ±0.7 kcal/mol)

isomer,energy
OC1=CC(O)(NBr)CC1,0.0
CCC(O)(C=C=O)NBr,12.2
CCC(=C=C(O)O)NBr,31.8
CCC(O)(C#CO)NBr,43.7